Computed reactions, easiest found (electronic energies, gas phase; reactants and products apart)

reaction, barrier, reaction energy (kJ/mol)
COCC(=O)/C=C\NC(C)=O >> COC/C(O)=C/C=N/C(C)=O  54 ± 3  +48 ± 3
COCC(=O)/C=C\NC(C)=O >> COCC(=O)[C@H]1C=N[C@@H](C)O1  429 ± 9  +101 ± 3
CC(=O)/C=C/c1ccco1.c1ccoc1 >> C/C(O)=C/C(c1ccoc1)c1ccco1  178 ± 3  -37 ± 3
CC(=O)/C=C/c1ccco1.c1ccoc1 >> CC(=O)/C=C/C1(c2ccco2)C=CCO1  238 ± 3  +5 ± 3
C#CCC(O)(C#N)C(=O)OC >> C=C=C.COC(=O)C(=O)C#N  198 ± 3  +100 ± 3
C#CCC(O)(C#N)C(=O)OC >> C=C=CN=C=C(O)C(=O)OC  208 ± 3  +113 ± 3
C#CCC(O)(C#N)C(=O)OC >> C#CC[C@]1(C#N)O[C@]1(O)OC  212 ± 3  +131 ± 3
C#CCC(O)(C#N)C(=O)OC >> CO[C@]1(O)C=C=C[C@]1(O)C#N  354 ± 3  +230 ± 3
C#CCC(O)(C#N)C(=O)OC >> C/C=C1/CC(O)(C#N)C(=O)O1  359 ± 3  -136 ± 3
C#CCC(O)(C#N)C(=O)OC >> CO[C@H]1OC=C=C[C@]1(O)C#N  390 ± 3  +183 ± 3
CC(=O)NCC(=O)/C=C\S >> CC(=O)NC/C(O)=C/C=S  25 ± 3  +7 ± 3
CC(=O)NCC(=O)/C=C\S >> CC1=NCC(=O)C(CS)O1  298 ± 3  +48 ± 3
COC(=O)CC(O)(C#N)CO >> CO[C@]1(O)C[C@@](O)(C#N)CO1  201 ± 3  +49 ± 3
COC(=O)CC(O)(C#N)CO >> CO[C@]1(O)C[C@](C#N)(CO)O1  229 ± 3  +113 ± 3
COC(=O)CC(O)(C#N)CO >> C=O.COC(=O)CC(O)=C=N  240 ± 3  +220 ± 3
COC(=O)CC(O)(C#N)CO >> COC(=O)CC(=O)CO.[C-]#[NH+]  357 ± 3  +136 ± 3
COC(=O)CC(O)(C#N)CO >> COC(C)=O.N#CC(=O)CO  414 ± 3  +85 ± 3
CC#CC(O)(C#N)Cc1ccc(F)cc1 >> C=C1C=CC(F)=CC1C(C)=C=C(O)C#N  214 ± 4  +119 ± 4
CC#CC(O)(C#N)Cc1ccc(F)cc1 >> CC1=C2[C@H]3C=C(F)[C@@H]1C=C3C[C@]2(O)C#N  295 ± 4  +206 ± 4